Calculated barriers (gas phase, no zero-point energy; closed-shell steps only; machine-learned potential)

reaction, barrier (kJ/mol)
N#CCOC(=O)CS >> N#CCOC1(O)CS1  170 ± 2
N#CCOC(=O)CS >> N#CCO.O=C1CS1  208 ± 2
N#CCOC(=O)CS >> O=C1CSN[C]CO1  261 ± 2
N#CCOC(=O)CS >> N#CCO/C(O)=C\S  301 ± 2
N#CCOC(=O)CS >> C=C=NOC(=O)CS  335 ± 2
N#CCOC(=O)CS >> N=C1CO/C(=C/S)O1  342 ± 9
O=C(CB(O)O)OCC(F)F >> C=C(OCC(F)F)OB(O)O  152 ± 3
O=C(CB(O)O)OCC(F)F >> OB1CC(O)(OCC(F)F)O1  231 ± 3
O=C(CB(O)O)OCC(F)F >> OB(O)/C=C(\O)OCC(F)F  280 ± 3
O=C(CB(O)O)OCC(F)F >> C=C(F)F.O=C(O)CB(O)O  292 ± 3
O=C(CB(O)O)OCC(F)F >> O=C=CB(O)O.OCC(F)F  304 ± 3
O=C(CB(O)O)OCC(F)F >> F.O=C(CB(O)O)O/C=C/F  322 ± 3
C=CCC(=O)OCC=O >> O=C1C=CCC(O)CO1  211 ± 2
C=CCC(=O)OCC=O >> O=C1CCCC(=O)OC1  283 ± 2
C=CCC(=O)OCC=O >> C=CCC(=O)O/C=C/O  297 ± 2
C=CCC(=O)OCC=O >> C=CCC(=O)O.[C]1CO1  337 ± 2
C=CCC(=O)OCC=O >> C[C@H]1CC(=O)O[C@@H]1C=O  346 ± 2
C=CCC(=O)OCC=O >> C=C=O.C=CCC(=O)O  380 ± 2
C=CCC(=O)OCC=O >> O=CCOC1C=CCO1  410 ± 8
CC#CCC(=O)OCS(C)=O >> CC#C/C=C(/[O-])OC[S+](C)O  178 ± 3
CC#CCC(=O)OCS(C)=O >> CC#C/C=C(/O)OCS(C)=O  187 ± 3
CC#CCC(=O)OCS(C)=O >> [CH2-][S+]1COC(O)(CC#CC)O1  206 ± 3
CC#CCC(=O)OCS(C)=O >> [CH2-][S+](O)COC(=O)CC#CC  211 ± 3
CC#CCC(=O)OCS(C)=O >> CC1=C=CC(OCS(C)=O)O1  373 ± 3
CSCOC(=O)COP(=O)(O)O >> CSCO/C(O)=C/OP(=O)(O)O  186 ± 4
CSCOC(=O)COP(=O)(O)O >> CSCOC1(O)COP(=O)(O)O1  188 ± 4
CC(=O)CCC(=O)OCO >> C=O.CC(=O)CCC(=O)O  101 ± 2
CC(=O)CCC(=O)OCO >> CC1=CCC(O)(OCO)O1  225 ± 2
CC(=O)CCC(=O)OCO >> C=C1CCC(O)(OCO)O1  247 ± 2
CC(=O)CCC(=O)OCO >> C=C(O)CCC(=O)OCO  308 ± 2
CC(=O)CCC(=O)OCO >> CC(=O)C/C=C(/O)OCO  316 ± 2
CC(=O)CCC(=O)OCO >> CC(=O)CC=C=O.OCO  338 ± 2
CC(=O)CCC(=O)OCO >> C.O=C=CCC(=O)OCO  401 ± 2
O=C(CC1CO1)OCc1ccncc1 >> CC(=O)CC(=O)OCc1ccncc1  257 ± 9
O=C(CC1CO1)OCc1ccncc1 >> O/C(=C\C1CO1)OCc1ccncc1  313 ± 4
CP(C)CC(=O)OCc1ccco1 >> CP(C)CC1(O)OCc2occc21  388 ± 4
CP(C)CC(=O)OCc1ccco1 >> C=C=CC(=O)COC(=O)CP(C)C  400 ± 4